[4+2] cycloaddition, calculated (electronic energies, gas phase; relative to separate molecules; closed-shell steps only; machine-learned potential, ±0.8 kcal/mol)

barrier, reaction energy in kcal/mol
N#C/N=C\CN.N=c1c#cc(=O)o[pH]1>>N=c1[pH]oc(=O)c2c1N=C=NC2CN  5  -52
C/N=N\C=O.C=NC1NN1>>CN1N=COCN1C1NN1  24  -20
CC1=C(C=N)C1.OC1NC1=C=S>>C[C@@]12CC1=CN[C@@]1(N[C@H]1O)C2=S  29  -53
C#CC(=S)CO.O=C=C/C=N/O>>C#CC1(CO)SC(=O)C=CN1O  10  -31
N#C/N=C1/CO1.S=C=NP1C=N1>>C1=N/C(=N\P2C=N2)SC2(CO2)N=1  31  +16
C#CC(=S)CO.O=C=C/C=N/O>>O=C=CC1C=C=C(CO)SN1O  27  +5
C#CCSN=C.C=CC(Br)=C=S>>C=NSCC1=CCC=C(Br)C1=S  24  -77
C/N=C(\F)N=N.C=CCC1CS1>>CN1C[C@@H](C[C@@H]2CS2)NN=C1F  20  -43
C=C1[C@@H](C)[C@@H]1N.NC#CC#CF>>C[C@H]1[C@H](N)[C@]12CC(N)=C=C=C2F  22  -38
N#COC(S)S.O=C1C=CSC1>>SC(S)OC1=NC2C=C(CS2)O1  58  +44
C#CC(=S)CO.O=C=C/C=N/O>>O=c1ccn(O)c(C(=S)CO)c1  22  -62
C=CC=C=NN.O=c1oscc1O>>N/N=C1\C=CCC2(OSC=C2O)O1  40  -22